Computed barriers for different R in [R]CO with methylenetrimethylphosphorane (addition) (electronic energies, gas phase; relative to separate molecules; lowest routes found; machine-learned potential)

R = ethynyl: C#CCO.C=P(C)(C)C → C#CCOP(C)(C)(C)C

| R | barrier (kcal/mol) | reaction energy (kcal/mol) |
|---|---|---|
| difluoromethyl | -4.8 ± 0.7 | -23.0 ± 0.7 |
| methylsulfinyl | -1.3 ± 0.7 | -23.1 ± 0.7 |
| 4-chlorophenyl | -3.4 ± 1.0 | -20.2 ± 1.0 |
| cyanomethyl | -7.2 ± 0.7 | -23.4 ± 0.7 |
| 2-thienyl | -3.4 ± 0.8 | -22.9 ± 0.8 |
| allyl | 2.3 ± 0.7 | -21.2 ± 0.7 |
| 4-pyridyl | -3.4 ± 0.9 | -23.8 ± 0.9 |
| acetamido | -4.8 ± 0.8 | -20.9 ± 0.8 |
| H | 2.8 ± 0.5 | -21.6 ± 0.5 |
| ethynyl | -3.5 ± 0.6 | -22.6 ± 0.6 |
| methyl | 2.2 ± 0.6 | -21.9 ± 0.6 |
| methoxycarbonyl | -3.5 ± 0.8 | -20.1 ± 0.8 |